Computed activation energies (electronic energies, gas phase; relative to separate molecules; closed-shell steps only; machine-learned potential)

Start: BrC1CC=CS1.CC1(C)[BH2-][OH+]1
→ CC1(C)[BH2-][O+]1[C@H]1CC[C@@H](Br)S1: activation energy 41.0 ± 0.8 kcal/mol  (addition)

Start: C/C=C/C(=O)C1(F)CCC1
→ C/C=C/C(=O)C1=CCC1.F: activation energy 65.9 ± 0.7 kcal/mol  (loss of hydrogen fluoride)
→ C[C@H]1C=C2O[C@@]2(F)CCC1: activation energy 90.0 ± 0.7 kcal/mol
→ C/C=C1\CCC(C)(F)C1=O: activation energy 99.2 ± 2.1 kcal/mol
→ C#CC.O[C]C1(F)CCC1: activation energy 102.7 ± 0.7 kcal/mol

Start: C[C@H]1CC2=C(C#N)O[C@H]21
→ CC1C=C(C(=O)C#N)C1: activation energy 20.1 ± 0.6 kcal/mol  (ring opening)
→ CC(C=O)CC#CC#N: activation energy 51.8 ± 2.1 kcal/mol

Start: C=C(C)N[SiH3].ONCCBr
→ CC(C)(N[SiH3])N(O)CCBr: activation energy 50.1 ± 0.7 kcal/mol  (addition)